Computed reactant, transition state and product (gas phase, no zero-point energy; from a machine-learned potential, ±2 kJ/mol)

OC(O)C1C=C1S → OC(O)/C=C\[C]S (ring opening)

Reactant (Å):
O 0.275 -1.615 1.533
C -0.177 -0.942 0.386
O -1.579 -0.777 0.420
C 0.408 0.434 0.238
C 1.633 0.684 -0.595
C 0.501 1.049 -1.119
S -0.409 1.769 -2.379
H 0.129 -1.034 2.286
H 0.124 -1.574 -0.452
H -1.964 -1.642 0.579
H 0.187 1.079 1.092
H 2.703 0.625 -0.633
H -1.601 1.468 -1.851

Transition state (Å), 120 kJ/mol above it:
O 0.375 -1.616 1.709
C -0.220 -0.874 0.663
O -1.532 -0.519 1.011
C 0.562 0.379 0.424
C 1.300 0.679 -0.729
C 0.241 0.538 -1.554
S -0.177 1.636 -2.754
H 0.253 -1.115 2.520
H -0.181 -1.514 -0.214
H -2.011 -1.335 1.180
H 0.641 1.028 1.296
H 2.230 1.232 -0.794
H -1.250 1.004 -3.253

Product (Å), at 66 kJ/mol:
O 0.462 -1.730 1.388
C -0.399 -0.751 0.860
O -1.396 -0.395 1.783
C 0.347 0.512 0.566
C 0.589 1.004 -0.665
C 0.080 0.302 -1.833
S 0.598 1.066 -3.224
H 0.830 -1.384 2.206
H -0.810 -1.179 -0.050
H -1.966 -1.159 1.906
H 0.717 1.038 1.442
H 1.166 1.927 -0.738
H 0.014 0.271 -4.134

Bond lengths, start to saddle to product (Å; atoms in order): C4-C6 1.49, 2.01, 2.42